Easiest reactions found, calculated (electronic energies, gas phase; reactants and products apart; closed-shell steps only; machine-learned potential)

Start: C#CC[C@@](C)(O)[C@@](C)(O)F

| product | barrier (eV) | reaction energy (eV) | kind |
|---|---|---|---|
| C#CCC(C)(O)C(C)=O.F | 1.90 ± 0.03 | 0.43 ± 0.03 | loss of hydrogen fluoride |
| C#CC.CC(=O)C(C)(O)F | 3.87 ± 0.03 | 0.55 ± 0.03 |  |

Start: CC/C(C)=C(\F)CBr

| product | barrier (eV) | reaction energy (eV) | kind |
|---|---|---|---|
| C=C(F)C(C)(Br)CC | 1.86 ± 0.09 | -0.03 ± 0.02 | [1,3] shift of a group |
| Br.C=C(F)C(=C)CC | 1.87 ± 0.02 | 0.77 ± 0.03 | loss of hydrogen bromide |
| Br.C=C(F)/C(C)=C/C | 2.03 ± 0.03 | 0.69 ± 0.03 | loss of hydrogen bromide |
| CCC(C)=C=CBr.F | 3.30 ± 0.03 | 1.11 ± 0.02 | loss of hydrogen fluoride |

Start: CN1NSC1=O.CSSN(C)O

| product | barrier (eV) | reaction energy (eV) | kind |
|---|---|---|---|
| CNNSC(=O)ON(C)SSC | 1.62 ± 0.04 | -0.63 ± 0.04 |  |
| CSSN(C)OC1(O)SNN1C | 1.96 ± 0.04 | 0.26 ± 0.04 | addition |
| CSSN(C)OC(=O)N(C)NS | 1.99 ± 0.04 | -0.79 ± 0.04 |  |
| CN1NSC1=O.CSS[NH+](C)[O-] | 2.00 ± 0.04 | 0.90 ± 0.04 | hydrogen shift, carried by another molecule |

Start: CC/C(=C/CN)C(CC)CC

| product | barrier (eV) | reaction energy (eV) | kind |
|---|---|---|---|
| CCC(CC)[C@@H](CC)[C@H]1CN1 | 3.65 ± 0.03 | 0.56 ± 0.03 |  |

Start: C=NC(N)/C(CC)=N/C

| product | barrier (eV) | reaction energy (eV) | kind |
|---|---|---|---|
| CCC1C(N)=NCN1C | 1.91 ± 0.03 | -0.97 ± 0.03 |  |
| C=N/C(N)=C(/CC)NC | 2.77 ± 0.03 | 0.00 ± 0.03 | [1,3] hydrogen shift |
| C.C=NC(=C)C(N)N=C | 3.64 ± 0.03 | 0.98 ± 0.03 | loss of methane |
| C=N.C=N/C(=C\N)CC | 3.74 ± 0.03 | 0.99 ± 0.03 |  |

Start: O=C1CCN1OC#CF

| product | barrier (eV) | reaction energy (eV) | kind |
|---|---|---|---|
| O=C1CC=N1.O=C=CF | 0.77 ± 0.03 | -2.13 ± 0.03 |  |
| O=C=C(F)OC1=NCC1 | 0.81 ± 0.03 | -2.25 ± 0.03 | [3,3] sigmatropic shift |
| C=C=O.C=NOC#CF | 2.63 ± 0.03 | 0.99 ± 0.03 | retro-[2+2] cycloaddition |

Start: CC1=C(C(C)C)C=CC1Cl

| product | barrier (eV) | reaction energy (eV) | kind |
|---|---|---|---|
| CC(C)C1=CC=C(Cl)C1C | 1.45 ± 0.03 | -0.03 ± 0.03 | [1,5] hydrogen shift |
| CC(C)C1=CC=CC1(C)Cl | 1.47 ± 0.03 | 0.05 ± 0.03 | [1,5] shift of a group |
| CC1=CC=CC1=C(C)C.Cl | 2.72 ± 0.03 | 0.53 ± 0.03 | loss of hydrogen chloride |
| C=C1C(C(C)C)=CCC1Cl | 3.31 ± 0.03 | -0.01 ± 0.03 | [1,5] hydrogen shift |
| CC(C)=C1CC=CC1(C)Cl | 3.65 ± 0.04 | 0.03 ± 0.03 |  |
| CC1=C(C(C)C)C1/C=C/Cl | 4.00 ± 0.09 | 2.01 ± 0.03 | [1,3] shift of a group |

Start: O=CC(=O)PC(=O)OCO

| product | barrier (eV) | reaction energy (eV) | kind |
|---|---|---|---|
| C=O.O=CC(=O)PC(=O)O | 1.11 ± 0.03 | 0.75 ± 0.03 | loss of formaldehyde |
| O=C1P=C(OCO)OC1O | 1.56 ± 0.03 | 0.04 ± 0.03 |  |
| O=C/C(O)=P\C(=O)OCO | 2.11 ± 0.03 | 0.19 ± 0.03 | [1,3] hydrogen shift |
| O=C(OCO)[PH]#CO.[C-]#[O+] | 2.52 ± 0.03 | 2.05 ± 0.03 | loss of carbon monoxide |